Calculated relative energies of isomers, kJ/mol (gas phase, electronic energies; best shapes found; ±3 kJ/mol)

C#CC(=C)CCC(=O)N=C < C#CC(=C)COC(=C)N=C < C=NC12CCC(=C=CO1)C2 < C#CC(=C)CC1O/C1=N/C < C=NC12C=C=C(CC1)CO2 < C=C1CCC2=NCC1=CO2
0, 117, 125, 132, 156, 184

C[C@@H]1CC(=O)N(S[SiH2]F)[C@@H]1C < C[C@@H]1C/C(=N/S[SiH2]F)O[C@@H]1C < CC1CCO/C(=N\S[SiH2]F)C1 < CC1=CCN(S[SiH2]F)C(O)C1 < C=CC(C)C/C(O)=N/S[SiH2]F < C=C(O)N(C/C=C\C)S[SiH2]F
0, 55, 75, 100, 107, 196